Calculated reactions (electronic energies, gas phase; ±0.6 kcal/mol)

reaction, barrier (kcal/mol)
CCCC(Cl)C(C)(C)[SiH3] -> CC/C=C/C(C)(C)[SiH3].Cl | 46.2
CCCC(Cl)C(C)(C)[SiH3] -> CCC(Cl)CC(C)(C)[SiH3] | 63.9